Calculated relative energies of isomers, kcal/mol (gas phase, electronic energies; best shapes found; ±0.6 kcal/mol)

C/C(S)=C/C=C/S[SiH3]  0
C=C(/C=C(/C)S)S[SiH3]  1
CC(=S)[C@H]1C[C@@H]1S[SiH3]  4
C=C(S)[C@H]1C[C@@H]1S[SiH3]  12
CC(=S)C([SiH3])CC=S  16
CC(=S)C(C=S)C[SiH3]  17
C/C(S)=C1/CC1S[SiH3]  20